Isomers, calculated energies in kcal/mol (gas phase, electronic energies; best shapes found; machine-learned potential)

O[C@@H]1CC[C@H](O)C1 < O[C@@H]1CC[C@@H](O)C1 < CCC(O)CC=O < CCC(O)/C=C\O < CCC(O)/C=C/O < CC[C@@H]1C[C@H](O)O1 < CC[C@@H]1C[C@@H](O)O1
0.0, 1.2 ± 0.3, 4.2 ± 0.3, 11.8 ± 0.3, 14.1 ± 0.3, 16.5 ± 0.3, 16.8 ± 0.3

N#CCC1=C[C@@H]2CC[C@H]1C2 < C=CC1CC=C(CC#N)C1 < N#CC[C@]12C=CCC[C@H]1C2 < C=C[C@H]1CC=C[C@@H]1CC#N < N#CC=C=CC1CCCC1
0.0, 8.7 ± 0.7, 9.4 ± 0.7, 9.6 ± 0.7, 23.2 ± 0.7

CCS(=O)(=O)OC(F)(F)F < CS(=O)(=O)COC(F)(F)F < C=S(=O)(O)COC(F)(F)F < CS(=O)(O)=COC(F)(F)F
0.0, 10.1 ± 0.7, 55.5 ± 0.7, 59.3 ± 0.7

NC(=O)C1=C[C@@H]2CC[C@H]1C2 < NC(=O)[C@]12C=CCC[C@H]1C2 < C=CC1CC=C(C(N)=O)C1 < C=C[C@H]1CC=C[C@@H]1C(N)=O < N=C(O)C1=C[C@@H]2CC[C@H]1C2
0.0, 8.6 ± 0.7, 9.2 ± 0.7, 10.5 ± 0.7, 11.8 ± 0.7

O=C1OCCC1O < O=CCC(O)C=O < OC1=COC(O)C1 < O=CC/C(O)=C\O < O=C[C@@H]1C[C@@H](O)O1
0.0, 19.5 ± 0.3, 25.3 ± 0.3, 27.7 ± 0.3, 34.0 ± 0.3

N#CC1=[NH+][C@@H]2COC[C@@H]2C1 < COCC1C=[NH+]C(C#N)=C1 < COCC1C=NC(C#[NH+])=C1 < C[OH+]CC1C=NC(C#N)=C1 < C=[O+]CC1C=C(C#N)NC1
0.0, 16.2 ± 0.7, 35.0 ± 0.7, 45.4 ± 0.7, 47.3 ± 0.7